ClCC1CCC1 with 10 partners: lowest calculated barriers found (gas phase, no zero-point energy; reactants and products apart; closed-shell steps only)

- borane → ClCC1CBCC1.[H][H] (barrier 161 ± 2 kJ/mol, reaction energy -121 ± 2 kJ/mol)
- hydrogen bromide → Br.C1=CCCC1.Cl (barrier 178 ± 2 kJ/mol, reaction energy -8 ± 2 kJ/mol)
- hydroxyborane → OBC1(CCl)CCC1.[H][H] (barrier 180 ± 2 kJ/mol, reaction energy 11 ± 2 kJ/mol)
- methanol → COCC1CCC1.Cl (barrier 214 ± 2 kJ/mol, reaction energy 12 ± 2 kJ/mol)
- ethanol → CCOCC1CCC1.Cl (barrier 232 ± 3 kJ/mol, reaction energy 11 ± 3 kJ/mol)
- N,N-dimethylvinylamine → C=C1CCC1.CC(Cl)N(C)C (barrier 232 ± 3 kJ/mol, reaction energy -5 ± 3 kJ/mol)
- hydrogen chloride → CCCC(Cl)CCl (barrier 241 ± 2 kJ/mol, reaction energy -99 ± 2 kJ/mol)
- 2-methoxybutadiene → CO/C(C)=C/C[C@H]1CC[C@@H]1CCl (barrier 242 ± 9 kJ/mol, reaction energy -100 ± 4 kJ/mol)
- phosphaethene → ClPCCC1CCC1 (barrier 243 ± 3 kJ/mol, reaction energy -178 ± 2 kJ/mol)
- formic acid → CCC(CCl)COC=O (barrier 309 ± 3 kJ/mol, reaction energy -80 ± 3 kJ/mol)